Loss of ammonia, calculated (gas phase, electronic energies; products apart; closed-shell steps only; ±0.6 kcal/mol)

reaction energy in kcal/mol
C[C@@]1(N)C(=O)C(=S)O[C@]1(N)O>>CC1(N)C(=O)OC(=S)C1=O.N  12.0
C/C=C(\Cl)C(C)(N)Cl>>C=C/C(Cl)=C(\C)Cl.N  20.3
C[C@@H](SCCNN)[Si@H](C)O>>C[C@@H](SCC=N)[Si@H](C)O.N  -10.9
CC1(N)CCPO1>>C=C1CCPO1.N  21.7
C=CCC(N)NC(=C)CON>>C=C/C=C/NC(=C)CON.N  11.2
CC(C)=C(Cl)NC(C)N>>C/C=N/C(Cl)=C(C)C.N  8.4
C/N=N/[C@@H](C)/N=N/[C@@H](C)N>>C=C/N=N/C(C)/N=N/C.N  18.7
C[C@@]1(N)CO[C@H]1Cl>>C=C1COC1Cl.N  22.0
CO[C@@H](N(N)N)[C@](C)(N)O>>CO[C@@H](N=N)[C@](C)(N)O.N  -5.3
CC(=S)C(C)(N)N>>CC(=N)C(C)=S.N  10.3
N[C@@H]1CC[C@H]2C[C@]21O>>N.O[C@]12C=CC[C@H]1C2  16.8
CC[C@@]1(N)OCC[C@@H]1C>>C/C=C1\OCCC1C.N  16.4